Calculated reactions and barriers (gas phase, electronic energies; relative to separate molecules; products apart, ions in contact; closed-shell steps only)

C[S:1]CO.O=[N+:2](O)[O-:3]>>C[S:1](CO)=[O:3].O=[N:2]O
broken N2–O3; formed S1–O3
barrier 2.26 ± 0.02 eV, reaction energy -0.55 ± 0.02 eV

O=[N+](O)[O-:3].OC[S:1][CH3:2]>>O=[N+](O)[O:3][CH3:2].OC[S-:1]
broken S1–C2; formed C2–O3
barrier 3.13 ± 0.09 eV, reaction energy 2.57 ± 0.09 eV